Calculated reactions (electronic energies, gas phase; machine-learned potential)

# C=C1CC(=C)[C@]2(N)N[C@H]12
  C=C1[CH-][NH+]=C(N)C(=C)C1   Ea = 34.5 ± 2.1 kcal/mol  (ring opening)
  C=C1CC(=C)C(N)C1=N   Ea = 58.1 ± 0.6 kcal/mol
  C=C1CC(C)=CNC1=N   Ea = 60.0 ± 0.6 kcal/mol
  C=C1CNC(=N)C(=C)C1   Ea = 80.6 ± 2.1 kcal/mol
  C=C1C[C@]2(C)[C@@H]3N2[C@@]13N   Ea = 81.3 ± 0.7 kcal/mol

* * *

# NC12CN1C(C=S)=N2
  NC1=NC(C=S)=NC1   Ea = 2.5 ± 0.6 kcal/mol  (ring opening)

* * *

# CC(C)(C)C(S)NN
  CC(C)(C)C([S-])[NH2+]N   Ea = 31.8 ± 0.6 kcal/mol  ([1,3] hydrogen shift)
  CC(C)(C)C1NS1.N   Ea = 60.1 ± 2.1 kcal/mol  (loss of ammonia)
  CC(C)(C)[C-](S)N[NH3+]   Ea = 64.8 ± 0.6 kcal/mol  ([1,3] hydrogen shift)
  CC(C)(C)C(=N)S.N   Ea = 70.9 ± 0.6 kcal/mol  (loss of ammonia)
  CC(NN)C(C)(C)S   Ea = 78.7 ± 0.6 kcal/mol
  CC(C)(C)C=S.NN   Ea = 82.8 ± 0.6 kcal/mol

* * *

# CC[C@H](C)[C@@]1(C)C=N1
  C=C(C=N)C(C)CC   Ea = 48.3 ± 2.1 kcal/mol
  CC/C(C)=C(/C)C=N   Ea = 48.5 ± 2.1 kcal/mol